Calculated barriers (gas phase, electronic energies; ±2 kJ/mol)

Reactions of C/C=N/C(C)C(C)=O
  C=C1O[C@H](C)N[C@H]1C   Ea = 210 kJ/mol
  C/C=C(\C)O.CC#N   Ea = 219 kJ/mol
  C/C=C(/C)O.CC#N   Ea = 220 kJ/mol
  CC1=N[C@H](C)O[C@@H]1C   Ea = 232 kJ/mol
  C/C=N/C(C)=C(\C)O   Ea = 291 kJ/mol  ([1,3] hydrogen shift)
  C=C(O)C(C)/N=C/C   Ea = 291 kJ/mol  ([1,3] hydrogen shift)
  C=CNC(C)C(C)=O   Ea = 291 kJ/mol  ([1,3] hydrogen shift)
  C/C=N/C(C)=C(/C)O   Ea = 314 kJ/mol  ([1,3] hydrogen shift)
  C/C=N\CC.C=C=O   Ea = 315 kJ/mol  (loss of ketene)

* * *

Reactions of C[C@H](F)CO[C@@H](O)[SiH3]
  CC(F)CO.O=C[SiH3]   Ea = 197 kJ/mol